Isomers, calculated energies in kcal/mol (gas phase, electronic energies; best shapes found)

isomer,energy
C=C(CC)C1=NCC1,0
C=NC(=C)C(=C)CC,1 ± 1
CC/C(C)=C1\CC=N1,4 ± 1

---

isomer,energy
CC1=NSCNC1(C)CN,0
C=C1NSCNC1(C)CN,10 ± 1
C/C=N/SC/N=C(\C)CN,14 ± 1
C=N[C@@](C)(CN)[C@@H](C)N=S,36 ± 2
C=N[C@@](C)(CN)[C@H](C)N=S,37 ± 2

---

isomer,energy
CC1CCN(O)C1,0
CC1CCN(C)O1,4 ± 1
C=CCCN(C)O,18 ± 1

---

isomer,energy
C=C(C=O)C(O)CO,0
C=C1[C@H](O)CO[C@@H]1O,0
C=C1[C@@H](O)CO[C@@H]1O,1 ± 1
O/C=C1/COCC1O,3 ± 1
C[C@@]1(C=O)OC[C@@H]1O,10 ± 1